Lowest calculated barriers found (gas phase, no zero-point energy; reactants and products apart; from a machine-learned potential)

From NC1C=CC(=S)C1

| product | barrier (kcal/mol) | reaction energy (kcal/mol) | kind |
|---|---|---|---|
| C=C1SC1/C=C\N | 42.8 ± 0.5 | 25.2 ± 0.5 | [3,3] sigmatropic shift |
| [NH3+]C1C=CC([S-])=C1 | 54.5 ± 0.5 | 40.9 ± 0.5 | [1,3] hydrogen shift |
| NC1=CC=C(S)C1 | 63.0 ± 0.5 | 0.3 ± 0.5 | [1,5] hydrogen shift |
| S=C1C[C@@H]2N[C@@H]2C1 | 67.5 ± 0.5 | 15.2 ± 0.5 |  |
| NC1C=C=C(S)C1 | 73.4 ± 0.5 | 62.3 ± 0.5 | [1,3] hydrogen shift |
| NSC1=CC=CC1 | 75.9 ± 0.5 | 9.0 ± 0.5 | [1,5] shift of a group |
| CC(=S)/C=C\C=N | 99.7 ± 0.6 | 16.0 ± 0.5 |  |

From C#[N+][O-].S=C=NCCl

| product | barrier (kcal/mol) | reaction energy (kcal/mol) | kind |
|---|---|---|---|
| S=C=NCCl.[C-]#[N+]O | 47.0 ± 0.6 | 14.7 ± 0.6 | hydrogen shift, carried by another molecule |
| O/N=C\C(Cl)N=C=S | 49.7 ± 0.6 | -31.6 ± 0.6 | addition |
| ClC/N=c1/ncos1 | 69.4 ± 2.1 | -57.6 ± 0.6 |  |

From C[Si](C)(C)CN=C=S.FB(F)F

| product | barrier (kcal/mol) | reaction energy (kcal/mol) | kind |
|---|---|---|---|
| C[Si](C)(C)C/N=C(\F)SB(F)F | 39.7 ± 0.8 | 27.1 ± 0.8 |  |
| C=[N+]([C]S[B-](F)(F)F)[Si](C)(C)C | 55.7 ± 0.9 | 38.1 ± 0.8 |  |

From C=C1C(=O)CC(C)(Cl)C1=O

| product | barrier (kcal/mol) | reaction energy (kcal/mol) | kind |
|---|---|---|---|
| C=C1C(=O)C=C(C)C1=O.Cl | 53.4 ± 0.7 | 9.2 ± 0.7 | loss of hydrogen chloride |
| C=C1CC(=O)C(=C)C1=O.Cl | 55.4 ± 0.7 | 17.4 ± 0.7 | loss of hydrogen chloride |
| CC1(Cl)CC(=O)C2=C1OC2 | 61.4 ± 0.7 | 39.3 ± 0.7 | ring closure (ring of 4) |
| C=C(Cl)CC(=O)C(C)=C=O | 77.5 ± 0.7 | 17.6 ± 0.7 |  |
| C=C(O)C(=C)C(=O)C(=C)Cl | 79.2 ± 0.7 | 33.0 ± 0.7 |  |
| C=C=C(O)C(C)(Cl)C=C=O | 95.9 ± 0.7 | 50.1 ± 0.7 |  |

From C#[N+][O-].S=C=NCC1CCC1

| product | barrier (kcal/mol) | reaction energy (kcal/mol) | kind |
|---|---|---|---|
| [O-]/N=C\N(C#[S+])CC1CCC1 | 25.9 ± 0.9 | 22.8 ± 2.1 | addition |
| C#N.S=C=NCC1CCOC1 | 87.7 ± 2.1 | -58.4 ± 0.8 |  |

From C=CCC(=C)O.C[C@@H]1C(=S)[C@H]1Cl

| product | barrier (kcal/mol) | reaction energy (kcal/mol) | kind |
|---|---|---|---|
| C=CCC(=O)C[C@]1(S)[C@@H](C)[C@@H]1Cl | 5.5 ± 0.8 | -45.2 ± 0.8 | addition |
| C=CCC(=O)CS[C@H]1[C@@H](C)[C@@H]1Cl | 13.2 ± 0.9 | -41.6 ± 0.8 | addition |